Calculated reaction energies (electronic energies, gas phase; relative to the pair in contact; products in contact; closed-shell steps only; from a machine-learned potential, ±1.8 kJ/mol)

{
  "reactant": "C#CCOC.[Cl-]",
  "reactions_kj_mol": [
    {
      "product": "C#CC[O-].CCl",
      "reaction_energy": 144,
      "type": "substitution at carbon"
    },
    {
      "product": "C#CCCl.C[O-]",
      "reaction_energy": 169,
      "type": "substitution at carbon"
    },
    {
      "product": "C#CC.C=O.[Cl-]",
      "reaction_energy": -3,
      "type": "loss of formaldehyde"
    }
  ]
}

{
  "reactant": "C#Cc1ccc(OC)cc1.[Br-]",
  "reactions_kj_mol": [
    {
      "product": "COc1ccc(Br)cc1.[C-]#C",
      "reaction_energy": 253,
      "type": "substitution at carbon"
    }
  ]
}